Isomers, calculated energies in kcal/mol (gas phase, no zero-point energy; best shapes found; ±0.7 kcal/mol)

CSC1(C)C(=S)CC=C1O < CSC(C)C(=S)CC=C=O < CS[C@@]1(C)C(=O)[C@H]2C[C@]21S
0.0, 17.0, 21.2

C/C=C1\C=CSC(Br)C1 < C=CC1=CCSC(Br)C1 < C=C/C(=C/C=S)CCBr < C=CC(=C/CS)/C=C/Br
0.0, 3.8, 17.4, 26.0